Calculated reactions and barriers (electronic energies, gas phase; reactants and products apart; from a machine-learned potential, ±0.6 kcal/mol)

CC([O:2][C:1](=O)C[SiH3])=[O:3].[OH2:4]>>CC(=[O:2])[OH:3].O=[C:1](C[SiH3])[OH:4]
broken C1–O2, O4–H5; formed C1–O4, O3–H5
activation energy 18 kcal/mol   ΔE -13 kcal/mol

CC(=O)OC(=O)C[SiH3:1].[OH2:2]>>CC(=O)OC(=O)C[SiH2:1][OH:2].[H:3][H:4]
broken Si1–H3, O2–H4; formed Si1–O2, H3–H4
activation energy 29 kcal/mol   ΔE -21 kcal/mol

CC(=O)O[C:1](C[SiH3])=[O:2].[OH2:3]>>CC(=O)O[C:1](C[SiH3])([OH:2])[OH:3]
broken O3–H4; formed C1–O3, O2–H4
activation energy 41 kcal/mol   ΔE -10 kcal/mol